Computed activation energies (gas phase, electronic energies; machine-learned potential, ±2 kJ/mol)

reaction, barrier (kJ/mol)
C[C@H]1CC(=O)[C@@H](C=O)C(F)=N1>>CC1CC(=O)/C(=C\O)C(F)=N1  230
C[C@H]1CC(=O)[C@@H](C=O)C(F)=N1>>CC(CC=O)/N=C(/F)C=C=O  291
C[C@H]1CC(=O)[C@@H](C=O)C(F)=N1>>C=C(C)/N=C(/F)C(C=O)C=O  312
C[C@H]1CC(=O)[C@@H](C=O)C(F)=N1>>CC1=N[C@]2(F)[C@H](C=O)[C@]2(O)C1  325
C1=C[C@H]2C[C@@H]1CN2>>C1=CCC=C1.C=N  171
C1=C[C@H]2C[C@@H]1CN2>>N=CC1CC=CC1  264
C1=C[C@H]2C[C@@H]1CN2>>[C-]1=C[C@H]2C[NH2+][C@@H]1C2  325
C1=C[C@H]2C[C@@H]1CN2>>C=CC1C=CNC1  351
C1=C[C@H]2C[C@@H]1CN2>>C1[C@@H]2C[C@@H]3[C@H]1N3C2  361
C1=C[C@H]2C[C@@H]1CN2>>CN1[C@H]2C=CC[C@H]21  405
C=N[C@](C)(O)[C@H](N)O>>C=NC(C)(O)C=O.N  160
C=N[C@](C)(O)[C@H](N)O>>C/N=C(/C)O.NC=O  185
C=N[C@](C)(O)[C@H](N)O>>C=N.CC(=O)C(N)O  188
C=N[C@](C)(O)[C@H](N)O>>C=NC(C)(O)C=N.O  250
COC1=C=CSCS1>>C#CC(=S)OC.C=S  122
COC1=C=CSCS1>>C=S.COC#CC=S  162
COC1=C=CSCS1>>CC1=CSCSC1=O  179
COC1=C=CSCS1>>C=C=C(OC)SC=S  234
CC1=C(NN)CO1>>C=C(NN)C(C)=O  116
CC1=C(NN)CO1>>C=C=C(CO)NN  313
FC1=CCCOC1(S)C[SiH3]>>OCC/C=C(/F)C(=S)C[SiH3]  169
FC1=CCCOC1(S)C[SiH3]>>FC1=C(C[SiH3])OCC=C1.S  206
FC1=CCCOC1(S)C[SiH3]>>C=C/C(F)=C(\S)C[SiH3].C=O  236
FC1=CCCOC1(S)C[SiH3]>>F[C@]12CCCO[C@@]1(C[SiH3])S2  246
FC1=CCCOC1(S)C[SiH3]>>OCC/C=C(F)\C(S)=C\[SiH3]  290
FC1=CCCOC1(S)C[SiH3]>>C=C/C=C(/F)C(O)(S)C[SiH3]  333
FC1=CCCOC1(S)C[SiH3]>>F[C@H]1[C@H]2CCO[C@]1(S)C[SiH2]2  334